Calculated reactions and barriers (gas phase, no zero-point energy; products apart; closed-shell steps only)

BrC1=[CH:1]C[CH:2]=N[O:3][CH2:4]1 → BrC([C@@H:1]1C[C@@H:2]1N=[O:3])=[CH2:4] ([3,3] sigmatropic shift): broken O3-C4; formed C1-C2; activation energy 41 ± 1 kcal/mol   ΔE +25 ± 1 kcal/mol

BrC1=[CH:1]C[CH:2]=[N:3]O[CH2:4]1 → BrC1=[CH:4]O[NH:3][C@@H:2]2C[C@H:1]12 (rearrangement): broken C4-H5; formed C1-C2, N3-H5; activation energy 53 ± 1 kcal/mol   ΔE +15 ± 1 kcal/mol

BrC1=CC[CH:1]=[N:2][O:3]C1 → Br/C(=C/C[C:1]#[N:2])C[OH:3] (rearrangement): broken C1-H4, N2-O3; formed O3-H4; activation energy 57 ± 2 kcal/mol   ΔE -36 ± 1 kcal/mol

BrC1=[CH:1]CC=N[O:2][CH2:3]1 → BrC([CH:1]1CC=N[O:2]1)=[CH2:3] ([1,3] shift of a group): broken O2-C3; formed C1-O2; activation energy 60 ± 2 kcal/mol   ΔE -7 ± 1 kcal/mol

BrC1=CC[CH:1]=[N:2]OC1 → BrC1=CC[C:1][NH:2]OC1 ([1,2] hydrogen shift): broken C1-H3; formed N2-H3; activation energy 76 ± 1 kcal/mol   ΔE +35 ± 1 kcal/mol

BrC1=C[CH2:1]C=N[O:2][CH2:3]1 → Br/C(=C/[CH:1]=C\N=[O:2])[CH3:3] (rearrangement): broken C1-H4, O2-C3; formed C3-H4; activation energy 80 ± 2 kcal/mol   ΔE +13 ± 2 kcal/mol


C[NH:4][O:3][CH2:2]C#[CH:1] → C(=[CH2:1])=[CH2:2].C[N:4]=[O:3] (fragmentation): broken C2-O3, N4-H5; formed C1-H5; activation energy 42 ± 1 kcal/mol   ΔE +14 ± 1 kcal/mol

C#CC[O:1][NH:2][CH3:3] → C#CC[OH:1].[NH:2]=[CH2:3] (fragmentation): broken O1-N2, C3-H4; formed O1-H4; activation energy 59 ± 1 kcal/mol   ΔE -17 ± 1 kcal/mol


C/C(C#[CH:1])=C(\C)[CH2:2]O → CC(=C=[CH2:1])/C(C)=[CH:2]\O ([1,5] hydrogen shift): broken C2-H3; formed C1-H3; activation energy 51 ± 1 kcal/mol   ΔE -6 ± 1 kcal/mol

C/C(C#[CH:1])=[C:2](\C)C[OH:3] → CC(=C=[CH2:1])[C:2]1(C)C[O:3]1 (rearrangement): broken O3-H4; formed C1-H4, C2-O3; activation energy 63 ± 1 kcal/mol   ΔE +10 ± 1 kcal/mol

C/C(C#[CH:1])=C(\C)[CH2:2][OH:3] → CC(=C=[CH:1][OH:3])C(C)=[CH2:2] ([1,5] shift of a group): broken C2-O3; formed C1-O3; activation energy 70 ± 1 kcal/mol   ΔE -4 ± 1 kcal/mol

C/C(C#[CH:1])=C(/CO)[CH3:2] → CC(=C=[CH2:1])C(CO)=[CH2:2] ([1,5] hydrogen shift): broken C2-H3; formed C1-H3; activation energy 77 ± 1 kcal/mol   ΔE -1 ± 1 kcal/mol